Calculated reactions, lowest barriers found (gas phase, no zero-point energy; products apart; closed-shell steps only; machine-learned potential, ±3 kJ/mol)

product, reaction energy, barrier (kJ/mol)

Reactions of COCSSCC(=O)O
COCS.O=C(O)C=S	+125	264
COCSSC.O=C=O	-37	320
COCSSC=C=O.O	+135	325
COC1SSCC1=O.O	+67	339
Reactions of NC(=O)CSSC[SiH3]
NC1CSSC[SiH2]O1	-98	169
N=C(O)CSSC[SiH3]	+49	198
N/C(O)=C\SSC[SiH3]	+76	241
NC(=O)CS.[SiH3]C=S	+133	276
C=[SiH2].NC(=O)CSS	+179	277
CSSC[SiH3].N=C=O	+67	366
Reactions of N#CCCSSCC1CCC1
N#CCC=S.SCC1CCC1	+134	301
N#CCCS.S=CC1CCC1	+119	308
N=C=CCSSCC1CCC1	+114	390